Lowest calculated barriers found (gas phase, electronic energies; products apart; closed-shell steps only; machine-learned potential)

C=C(S)C1C=C=C(OC)CC1
→ COC1=C=CC(C(C)=S)CC1: reaction energy -13 ± 3 kJ/mol   barrier 267 ± 3 kJ/mol

C/C=C/[C@@]1(O)CCS[C@@H]1OC
→ C.C/C=C/C1(O)CCSC1=O: reaction energy -45 ± 3 kJ/mol   barrier 425 ± 3 kJ/mol

OB(O)/C=C\c1ccccc1
→ OB(O)[C@@H]1C=C2C=CC=C[C@@H]21: reaction energy 175 ± 3 kJ/mol   barrier 239 ± 3 kJ/mol
→ OB1OC1Cc1ccccc1: reaction energy 134 ± 3 kJ/mol   barrier 290 ± 3 kJ/mol
→ OB1C=C[C@@H]2C=CC=C[C@H]2O1: reaction energy 104 ± 3 kJ/mol   barrier 341 ± 3 kJ/mol

C/C=C(\C)SN1CCOC1
→ C1COCN1.C=CC(C)=S: reaction energy 39 ± 3 kJ/mol   barrier 257 ± 3 kJ/mol
→ C=CN(CO)S/C(C)=C/C: reaction energy 6 ± 3 kJ/mol   barrier 348 ± 3 kJ/mol

C=NCC#CB(C)C
→ C#N.C=C=CB(C)C: reaction energy 21 ± 2 kJ/mol   barrier 188 ± 2 kJ/mol
→ CB(C)C1=CC=NC1: reaction energy -141 ± 2 kJ/mol   barrier 246 ± 2 kJ/mol
→ C=[NH+]C=C=C=[B-](C)C: reaction energy 70 ± 2 kJ/mol   barrier 262 ± 2 kJ/mol
→ CB1C#CCNCC1: reaction energy 33 ± 2 kJ/mol   barrier 416 ± 2 kJ/mol

F[C@@H]1[C@H]2[SiH2]CN12
→ FC1=NC[SiH2]C1: reaction energy -185 ± 2 kJ/mol   barrier 168 ± 9 kJ/mol
→ FCC1N=C[SiH2]1: reaction energy -54 ± 2 kJ/mol   barrier 246 ± 2 kJ/mol

C#CCc1cccc(C=C)c1
→ C=C[C@@]12C=C[C@@H]3[C@]45C[C@]34[C@@H]1[C@@H]25: reaction energy 271 ± 2 kJ/mol   barrier 507 ± 2 kJ/mol

C=NC(C)(N)C(O)O
→ C/N=C(\C)N.O=CO: reaction energy -26 ± 2 kJ/mol   barrier 180 ± 2 kJ/mol
→ C=NC(C)(N)C=O.O: reaction energy 50 ± 2 kJ/mol   barrier 198 ± 2 kJ/mol
→ C=N.CC(=N)C(O)O: reaction energy 77 ± 2 kJ/mol   barrier 231 ± 2 kJ/mol